Ring closure (ring of 6), calculated barrier and reaction energy (gas phase, electronic energies)

(barrier, reaction energy; eV)
Cc1ccc(/C=C\C=[OH+])cc1 → CC1=CC2[OH+]C=CC=C2C=C1: 1.59 ± 0.02, 1.57 ± 0.02
C#CC1=C(C(=O)O)NC1 → OC1=C2NCC2=C=CO1: 1.93 ± 0.03, 1.87 ± 0.03
C#C/C=C\C=[OH+] → C1=CC=C[OH+]C=1: 2.17 ± 0.01, 2.13 ± 0.01
C/C=N\C#CC(=O)CBr → CC1N=C=C=C(CBr)O1: 2.18 ± 0.03, 1.60 ± 0.03